Easiest reactions found, calculated (gas phase, no zero-point energy; reactants and products apart; machine-learned potential)

{"reactant": "CC(N)(O)C=S.O=C=C1CC1O", "reactions_kj_mol": [{"product": "C[C@@](N)(O)CSC(=O)C1=C[C@H]1O", "reaction_energy": -87, "barrier": 87, "error": 4, "type": "addition"}]}

* * *

{"reactant": "FC(F)[SiH2]Cl", "reactions_kj_mol": [{"product": "F[SiH2]C(F)Cl", "reaction_energy": -49, "barrier": 156, "error": 2}, {"product": "F.F/C=[SiH]\\Cl", "reaction_energy": 174, "barrier": 321, "error": 1, "type": "loss of hydrogen fluoride"}, {"product": "F.F/C=[SiH]/Cl", "reaction_energy": 174, "barrier": 322, "error": 2, "type": "loss of hydrogen fluoride"}, {"product": "FC(F)=[SiH]Cl.[H][H]", "reaction_energy": 259, "barrier": 409, "error": 2, "type": "loss of hydrogen"}]}

* * *

{"reactant": "C#C[C@@]1(OC)OC[C@H](C)C1=C", "reactions_kj_mol": [{"product": "C#CC1=C(C)C(C)CO1.C=O", "reaction_energy": 31, "barrier": 190, "error": 2, "type": "loss of formaldehyde"}, {"product": "C=C=C1OCC(C)C1=C.C=O", "reaction_energy": 45, "barrier": 197, "error": 2, "type": "loss of formaldehyde"}, {"product": "C=C=C(OC)C(=C)C(C)C=O", "reaction_energy": -11, "barrier": 216, "error": 2}, {"product": "C#CCC1=C(OC)OCC1C", "reaction_energy": -17, "barrier": 314, "error": 2, "type": "[1,3] shift of a group"}, {"product": "C#CC(C=C)(OC)OCC=C", "reaction_energy": 99, "barrier": 347, "error": 9}]}

* * *

{"reactant": "CC(C)(C#N)C1=C2[CH-][NH+]21", "reactions_kj_mol": [{"product": "C#CC(=N)C(C)(C)C#N", "reaction_energy": -386, "barrier": 47, "error": 3}, {"product": "CC(C)(C#N)C#CC=N", "reaction_energy": -375, "barrier": 51, "error": 3}]}